Calculated relative energies of isomers, kJ/mol (gas phase, no zero-point energy; best shapes found; machine-learned potential)

C[C@H]1C[C@]12CSC(=N)[C@H]2C < C[C@H]1C[C@@]1(CS)[C@H](C)C#N < C[C@H]1C[C@]12CSN[C][C@H]2C
0, 19 ± 3, 213 ± 3

C=C1SC(=O)C[C@H]1[C@H](C)Cl < C=C=C(CC(=O)S)C(C)Cl < C=C=C(CC(O)=S)C(C)Cl < C=C=C(/C=C(/O)S)C(C)Cl
0, 136 ± 3, 149 ± 3, 204 ± 3

CCC(C)=S < C=CC(C)S < CC1(S)CC1
0, 27 ± 1, 48 ± 1

CNC#CCC1=CCC1 < CN=C=C1CC12CCC2 < CN/C=C1\CC12C=CC2 < CN[C]/C=C\C1=CCC1
0, 2 ± 3, 10 ± 3, 31 ± 3

CC1=N[C@H](O)[C@@H](O)C1 < CC(C)=NC(O)C=O < C=C(C)N1[C@H](O)[C@H]1O
0, 49 ± 2, 156 ± 2

CC1CNC(=O)C1 < CC(C)(C)N=C=O < CC(C)CN=C=O < CC1CN=C(O)C1 < CC(C)COC#N
0, 28 ± 2, 46 ± 2, 49 ± 2, 151 ± 2